Isomers, calculated energies in kJ/mol (gas phase, no zero-point energy; best shapes found; ±3 kJ/mol)

isomer,energy
C[C@H]1C(O)=C(F)C[C@@H]1N,0
C/C(F)=C(/O)C(C)C=N,39
CC/C(O)=C(/F)CC=N,45
CCC(N)CC(F)=C=O,102

isomer,energy
[O-]/C(=C\c1cccs1)CO,0
O=C(C[O-])Cc1cccs1,94
O=C(CO)Cc1[c-]ccs1,130
O=C1COC2[CH-]C=C(C1)S2,219

isomer,energy
C#C/C(=C\C=C)SC,0
C=C=C(C#CC)SC,54
C#CC(=C=CC)SC,66
C=CC1=C(SC)C1=C,67

isomer,energy
COC/C(C)=C(/C)C(C)(C)O,0
COC(C)(C)/C(C)=C(/C)CO,9
COC(C)(C)[C@H]1C[C@@]1(C)CO,22
COC(C)(C)[C@H](C)[C@]1(C)CO1,45

isomer,energy
CC(=N)CCC(C)B[SiH3],0
C/C(N)=C/CC(C)B[SiH3],4
C=C([NH3+])[CH-]CC(C)B[SiH3],275

isomer,energy
C[C@]1(CP)CNC[C@]1(C)Cl,0
C=NC[C@](C)(CP)[C@@H](C)Cl,50
C=NC[C@](C)(Cl)[C@@H](C)CP,51